Calculated barriers (gas phase, electronic energies; relative to separate molecules; closed-shell steps only; machine-learned potential)

reactant: C=C/C(O)=C(/Cl)OCC
product: C=C.C=CC(O)C(=O)Cl
barrier: 40.5 ± 0.6 kcal/mol

reactant: C=C/C(O)=C(/Cl)OCC
product: C=CC(O)(CC)C(=O)Cl
barrier: 46.1 ± 2.1 kcal/mol

reactant: C=C/C(O)=C(/Cl)OCC
product: CCOC1(Cl)CC=C1O
barrier: 47.2 ± 0.6 kcal/mol

reactant: C=C/C(O)=C(/Cl)OCC
product: C=CC(=O)C(=O)CC.Cl
barrier: 65.0 ± 0.6 kcal/mol

reactant: C=C/C(O)=C(/Cl)OCC
product: CC1CCC(O)=C(Cl)O1
barrier: 95.5 ± 0.7 kcal/mol

reactant: CS/C=C(/N)Br.O=CC1OCS1
product: CS[C@@H](C(=N)Br)[C@H](O)[C@H]1OCS1
barrier: 19.8 ± 0.8 kcal/mol

reactant: CS/C=C(/N)Br.O=CC1OCS1
product: CS[C@@H](C(=N)Br)[C@@H](O)[C@H]1OCS1
barrier: 28.6 ± 0.8 kcal/mol

reactant: CS/C=C(/N)Br.O=CC1OCS1
product: CS/C=C(/N)[S+]1COC1C=O.[Br-]
barrier: 37.3 ± 0.8 kcal/mol

reactant: CS/C=C(/N)Br.O=CC1OCS1
product: CS[C@@H](OC[C@@H]1OCS1)C(=N)Br
barrier: 41.4 ± 0.8 kcal/mol

reactant: N=C[C@@H](F)[C@@H]1CO1
product: [O-][C@H]1C[NH+]=C[C@H]1F
barrier: 46.4 ± 0.5 kcal/mol

reactant: N=C[C@@H](F)[C@@H]1CO1
product: CC(=O)C(F)C=N
barrier: 61.9 ± 2.1 kcal/mol

reactant: N=C[C@@H](F)[C@@H]1CO1
product: N=C/C(F)=C/CO
barrier: 64.1 ± 0.5 kcal/mol

reactant: N=C[C@@H](F)[C@@H]1CO1
product: N/C=C(/F)C1CO1
barrier: 68.0 ± 0.5 kcal/mol

reactant: N=C[C@@H](F)[C@@H]1CO1
product: N=COC/C=C/F
barrier: 68.2 ± 0.6 kcal/mol

reactant: N=C[C@@H](F)[C@@H]1CO1
product: N=C/C=C/OCF
barrier: 75.9 ± 0.6 kcal/mol

reactant: N=C[C@@H](F)[C@@H]1CO1
product: F.N=C=CC1CO1
barrier: 77.5 ± 0.5 kcal/mol

reactant: CCC(=N)C1CC1
product: C=CCC(=N)CC
barrier: 63.2 ± 2.1 kcal/mol

reactant: CCC(=N)C1CC1
product: C/C=C(/N)C1CC1
barrier: 67.9 ± 0.5 kcal/mol

reactant: CCC(=N)C1CC1
product: CCC(N)=C1CC1
barrier: 71.3 ± 0.5 kcal/mol

reactant: CCC(=N)C1CC1
product: C1CC1.CCC#N
barrier: 96.4 ± 0.5 kcal/mol

reactant: CCC(=N)C1CC1
product: CC.N#CC1CC1
barrier: 100.7 ± 0.5 kcal/mol

reactant: CN(C)OC#CCl
product: C=NC.O=C=CCl
barrier: 15.2 ± 0.5 kcal/mol

reactant: CC(C)/C=C/Br
product: Br.C#CC(C)C
barrier: 71.1 ± 0.5 kcal/mol

reactant: CC(C)/C=C/Br
product: C[C@H]1C[C@@H](Br)C1
barrier: 80.0 ± 2.0 kcal/mol